Calculated reaction energies (gas phase, no zero-point energy; relative to separate molecules; products apart, ions in contact; ±0.6 kcal/mol)

Reactions of CCC[C@@H]1N2[C@@H]([SiH3])[C@@]12C
- CCC/C=C(C)/N=C/[SiH3]: ΔE = -23 kcal/mol
- CCC/C=N\C(C)=C/[SiH3]: ΔE = -30 kcal/mol
- CCCC1C(C)=CN1[SiH3]: ΔE = -27 kcal/mol
- CCCC[C@]1(C)[C@@H]2[SiH2]N21: ΔE = -12 kcal/mol
- C=C1[C@H]([SiH3])N[C@H]1CCC: ΔE = -12 kcal/mol
- CCCC1=NC1(C)C[SiH3]: ΔE = -15 kcal/mol
- CCCC1=NC=C1C.[SiH4]: ΔE = 37 kcal/mol
- CC/C=C/[C@@]1(C)N[C@H]1[SiH3]: ΔE = -15 kcal/mol
Reactions of C/N=N/C1=CS1.CN(F)C(N)=O
- CN/N=C1/SC1NC(=O)N(C)F: ΔE = -43 kcal/mol
- C/N=N/C(=S)/C=[N+](/C)C(N)=O.[F-]: ΔE = -32 kcal/mol
- C/N=N/C(=S)[C@@H]1O[C@@]1(N)N(C)F: ΔE = -17 kcal/mol
- C/N=N/C1(CN(F)C(N)=O)CS1: ΔE = -56 kcal/mol
Reactions of CC1(Br)C=NC1.N#CC(O)N=O
- C[C@@]1(Br)CN[C@H]1O/N=C(\O)C#N: ΔE = -43 kcal/mol
- CC1(Br)C=NC1.N#C/C(O)=N/O: ΔE = -24 kcal/mol
Reactions of C1C[C@@H]2O[C@@H]2N1.C=CCC(O)=S
- C[C@H](CC(O)=S)N1CC[C@@H]2O[C@@H]21: ΔE = -23 kcal/mol